Easiest reactions found, calculated (gas phase, no zero-point energy; products apart; closed-shell steps only)

Start: CN[C@@]1(C)CC[C@H]1Br
- C/N=C(\C)CCCBr: energy change -9.6 ± 0.6 kcal/mol, activation energy 54.2 ± 0.6 kcal/mol
- C=C(CCCBr)NC: energy change -5.1 ± 0.6 kcal/mol, activation energy 60.2 ± 0.6 kcal/mol
- Br.CNC1(C)C=CC1: energy change 28.1 ± 0.6 kcal/mol, activation energy 62.0 ± 0.6 kcal/mol  (loss of hydrogen bromide)
- C/N=C(/C)CCCBr: energy change -7.6 ± 0.6 kcal/mol, activation energy 85.4 ± 0.6 kcal/mol


Start: CC[C@@](C)(C(C)=O)[C@@](C)(N)Cl
- CCC(C)(C(C)=N)C(C)=O.Cl: energy change 14.4 ± 0.8 kcal/mol, activation energy 20.9 ± 0.8 kcal/mol  (loss of hydrogen chloride)
- C/C(O)=C(\C)C(C)(N)Cl.C=C: energy change 38.3 ± 0.8 kcal/mol, activation energy 65.9 ± 0.8 kcal/mol  (loss of ethylene)
- C=C=O.CC[C@H](C)[C@@](C)(N)Cl: energy change 26.3 ± 0.8 kcal/mol, activation energy 91.5 ± 0.8 kcal/mol  (loss of ketene)
- CC(=N)Cl.CCC(C)C(C)=O: energy change 15.8 ± 0.8 kcal/mol, activation energy 105.7 ± 0.8 kcal/mol


Start: CCNC(C)N
- CC=N.CCN: energy change 16.1 ± 0.4 kcal/mol, activation energy 56.1 ± 0.4 kcal/mol
- C/C=N/CC.N: energy change 9.6 ± 0.4 kcal/mol, activation energy 59.0 ± 0.4 kcal/mol  (loss of ammonia)
- C/C=N\CC.N: energy change 13.3 ± 0.4 kcal/mol, activation energy 61.2 ± 0.4 kcal/mol  (loss of ammonia)
- C=CN.CCN: energy change 19.1 ± 0.4 kcal/mol, activation energy 68.2 ± 0.4 kcal/mol
- C=C.CC(N)N: energy change 20.1 ± 0.4 kcal/mol, activation energy 70.9 ± 0.4 kcal/mol  (loss of ethylene)
- C=CNCC.N: energy change 14.1 ± 0.4 kcal/mol, activation energy 71.8 ± 0.4 kcal/mol  (loss of ammonia)
- CCNC(C)=N.[H][H]: energy change 17.3 ± 0.4 kcal/mol, activation energy 79.2 ± 0.4 kcal/mol  (loss of hydrogen)
- C.CCNC=N: energy change 5.6 ± 0.4 kcal/mol, activation energy 85.6 ± 2.0 kcal/mol  (loss of methane)


Start: C[C@@H](O)O[C@](C)(F)/N=C/O
- C[C@@H](O)O[C@](C)(F)NC=O: energy change -7.6 ± 0.7 kcal/mol, activation energy 36.8 ± 0.7 kcal/mol  ([1,3] hydrogen shift)
- C/C(F)=N/CO.CC(=O)O: energy change 3.4 ± 0.7 kcal/mol, activation energy 45.9 ± 0.7 kcal/mol  (loss of acetic acid)
- CC(O)(F)/N=C/O.CC=O: energy change 11.7 ± 0.7 kcal/mol, activation energy 48.4 ± 0.7 kcal/mol  (loss of acetaldehyde)